N#C[N+](=O)[O-] with 5 partners: lowest computed barriers found (gas phase, electronic energies; reactants and products apart; machine-learned potential, ±0.4 kcal/mol)

barrier and reaction energy in kcal/mol
ethanol → CCO[N+]([O-])(O)C#N   42.9   31.1
water → N#CO.O=NO   30.2   -17.6
methanethiol → CSON(O)C#N   30.6   -3.3
hydrogen sulfide → N#CS.O=NO   28.2   -29.5
hydrogen chloride → N#CCl.O=NO   26.5   -18.5